Calculated start, saddle point and product (gas phase, no zero-point energy; ±0.6 kcal/mol)

C=CCCC(=O)F.[C-]#N → C=CCCC([O-])(F)C#N (addition)

16
reactant, positions in Å
C 0.2 -0.6 0.6
C -0.1 -2.1 0.6
O -0.4 -2.8 1.5
F -0.0 -2.7 -0.6
C 0.4 0.0 -0.7
C 0.8 1.4 -0.7
C 1.0 2.2 0.4
H -0.6 -0.2 1.2
H 1.1 -0.6 1.2
H -0.6 -0.1 -1.2
H 1.1 -0.5 -1.3
H 1.0 1.9 -1.6
H 1.3 3.2 0.4
H 0.8 1.8 1.4
C -2.8 -0.7 -0.3
N -3.7 -0.1 -0.8

16
transition state, 2.8 kcal/mol above the reactant
C 0.1 -0.5 0.6
C -0.5 -1.9 0.5
O -0.7 -2.6 1.5
F 0.0 -2.6 -0.6
C 0.3 0.2 -0.7
C 0.8 1.6 -0.6
C 1.0 2.3 0.5
H -0.5 0.0 1.3
H 1.1 -0.6 1.1
H -0.6 0.1 -1.3
H 1.0 -0.4 -1.3
H 0.9 2.1 -1.6
H 1.4 3.3 0.4
H 0.9 1.8 1.4
C -2.3 -1.3 -0.3
N -3.4 -1.0 -0.7

16
product, -6.0 kcal/mol relative to the reactant
C -0.0 -0.5 0.6
C -0.7 -1.8 0.5
O -0.8 -2.5 1.6
F 0.2 -2.5 -0.6
C 0.1 0.3 -0.7
C 0.8 1.6 -0.6
C 1.2 2.2 0.5
H -0.6 0.1 1.3
H 0.9 -0.6 1.1
H -0.8 0.4 -1.2
H 0.7 -0.3 -1.4
H 0.9 2.2 -1.6
H 1.6 3.2 0.4
H 1.1 1.8 1.4
C -2.0 -1.7 -0.3
N -3.0 -1.6 -0.8

Bond lengths, start to saddle to product (Å; atoms in order): C2-C15 3.12, 2.15, 1.54


C=CC(F)(Br)N=C=CC → CC(C#N)C/C=C(\F)Br ([3,3] sigmatropic shift)

16
reactant, positions in Å
C 1.1 1.9 -2.4
C 0.4 1.2 -1.5
C 0.5 1.5 -0.0
F 1.4 2.5 0.2
Br -1.2 2.2 0.6
N 1.0 0.3 0.7
C 0.2 -0.5 1.2
C -0.5 -1.4 1.8
C -1.1 -2.6 1.1
H 1.8 2.7 -2.1
H 1.0 1.6 -3.4
H -0.2 0.4 -1.7
H -0.8 -1.2 2.8
H -0.8 -3.5 1.5
H -0.7 -2.6 0.0
H -2.1 -2.6 1.0

16
transition state, 26.0 kcal/mol above the reactant
C -0.5 0.4 -1.1
C -1.0 1.4 -0.4
C -0.2 2.0 0.6
F 1.1 2.1 0.3
Br -0.8 3.5 1.6
N 0.0 0.6 1.9
C 0.0 -0.4 1.3
C -0.1 -1.3 0.3
C 1.1 -2.0 -0.3
H 0.6 0.4 -1.4
H -1.2 -0.1 -1.8
H -2.1 1.6 -0.2
H -1.1 -1.8 0.3
H 1.3 -2.9 0.3
H 2.0 -1.4 -0.2
H 0.9 -2.2 -1.3

16
product, -27.0 kcal/mol relative to the reactant
C 0.0 0.3 -0.7
C -0.8 1.4 -0.2
C -0.2 2.6 0.1
F 1.1 2.8 0.0
Br -1.2 4.1 0.7
N 0.7 -0.5 2.6
C 0.3 -0.7 1.5
C -0.2 -1.0 0.2
C 0.5 -2.2 -0.4
H 1.1 0.5 -0.8
H -0.3 -0.0 -1.7
H -1.8 1.4 -0.1
H -1.2 -1.2 0.2
H 0.4 -3.1 0.3
H 1.6 -2.0 -0.5
H 0.2 -2.4 -1.4

Changing bonds at start, saddle and product (Å; atoms numbered as listed): C3-N6 1.43, 1.90, 4.06; C1-C8 5.54, 2.30, 1.54